Easiest reactions found, calculated (gas phase, no zero-point energy; products apart; from a machine-learned potential, ±0.8 kcal/mol)

# C=C[C@@]1(C[C@](C)(N)O)CCN1

| product | barrier (kcal/mol) | reaction energy (kcal/mol) | kind |
|---|---|---|---|
| C=CC1(CC(C)=O)CCN1.N | 36.5 | +5.5 | loss of ammonia |
| C.C=CC1(CC(N)=O)CCN1 | 76.3 | -5.2 | loss of methane |